Computed reactions and their energies (gas phase, no zero-point energy; products apart; ±0.6 kcal/mol)

# C=C(OC)C1=CSC1Br

| product | reaction energy (kcal/mol) |
|---|---|
| C=C(OC)/C(C=S)=C\Br | 2.2 |
| COC1=C2[C@H](Br)S[C@@H]2C1 | 27.3 |
| C=C=C1CSC1Br.C=O | 29.3 |
| CO/C(C)=C1\C=[S+][C-]1Br | 31.6 |